Calculated start, saddle point and product (gas phase, no zero-point energy; machine-learned potential, ±0.7 kcal/mol)

C=NC1(OO)CC=C(F)SO1 → C=CC(F)=S.C=NC(=O)OO (retro-[4+2] cycloaddition)

Start (Å)
C 1.05 1.91 0.67
N 1.45 0.76 0.28
C 0.58 -0.38 0.46
O 1.38 -1.45 0.90
O 2.30 -1.76 -0.17
C -0.15 -0.70 -0.85
C -1.42 0.09 -1.00
C -2.30 -0.01 -0.01
F -3.51 0.57 -0.02
S -1.82 -0.83 1.45
O -0.29 -0.16 1.54
H 0.10 2.07 1.17
H 1.71 2.75 0.51
H 2.88 -0.98 -0.13
H 0.53 -0.53 -1.68
H -0.38 -1.77 -0.80
H -1.60 0.72 -1.86

Saddle point (Å), 29.6 kcal/mol above the start
C 0.84 1.91 0.50
N 1.42 0.81 0.25
C 0.72 -0.39 0.70
O 1.63 -1.45 0.81
O 2.46 -1.51 -0.36
C -0.25 -0.89 -0.85
C -1.34 -0.01 -0.93
C -2.32 -0.05 0.06
F -3.25 0.93 0.02
S -2.13 -0.99 1.38
O -0.06 -0.32 1.70
H -0.13 1.97 1.00
H 1.33 2.83 0.20
H 2.85 -0.63 -0.35
H 0.50 -0.85 -1.63
H -0.45 -1.87 -0.42
H -1.32 0.84 -1.60

Product (Å), -10.1 kcal/mol from the start
C 0.20 1.67 1.52
N 1.10 1.10 0.82
C 1.35 -0.25 1.19
O 2.17 -0.88 0.33
O 2.54 -0.11 -0.85
C -0.52 -1.70 -1.03
C -0.96 -0.49 -1.41
C -1.97 0.26 -0.67
F -2.21 1.44 -1.26
S -2.74 -0.14 0.69
O 0.95 -0.83 2.15
H -0.31 1.14 2.32
H -0.06 2.70 1.31
H 2.20 0.77 -0.60
H 0.25 -2.20 -1.60
H -0.92 -2.18 -0.15
H -0.57 0.00 -2.29

Changing bonds at start, saddle and product (Å; atoms numbered as listed): C3–C6 1.54, 1.90, 3.25; S10–O11 1.67, 2.20, 4.03


CCCO/C(=C/N)C(C)=S → CCCO/C(C=N)=C(\C)S ([1,5] hydrogen shift)

Start (Å)
C 0.28 1.61 2.53
C -0.29 0.20 2.55
C 0.14 -0.61 1.35
O -0.39 0.00 0.19
C -0.04 -0.51 -1.04
C 0.67 -1.69 -1.14
N 1.07 -2.29 -2.27
C -0.50 0.29 -2.13
C -1.26 1.53 -1.75
S -0.25 -0.06 -3.74
H -0.03 2.17 3.41
H -0.05 2.16 1.65
H 1.37 1.59 2.52
H 0.04 -0.33 3.44
H -1.38 0.23 2.57
H 1.24 -0.65 1.28
H -0.23 -1.64 1.44
H 0.96 -2.20 -0.24
H 1.59 -3.15 -2.22
H 0.83 -1.86 -3.16
H -0.62 2.19 -1.16
H -1.59 2.04 -2.65
H -2.11 1.27 -1.13

Saddle point (Å), 12.3 kcal/mol above the start
C 0.31 1.58 2.56
C -0.26 0.17 2.58
C 0.16 -0.65 1.38
O -0.39 -0.03 0.23
C -0.04 -0.51 -1.02
C 0.69 -1.73 -1.15
N 1.03 -2.23 -2.30
C -0.47 0.26 -2.08
C -1.24 1.51 -1.79
S -0.19 -0.14 -3.72
H -0.01 2.14 3.44
H -0.03 2.12 1.68
H 1.40 1.56 2.55
H 0.06 -0.36 3.47
H -1.36 0.20 2.60
H 1.25 -0.67 1.30
H -0.20 -1.67 1.47
H 0.97 -2.25 -0.24
H 1.55 -3.10 -2.24
H 0.55 -1.38 -3.31
H -0.63 2.21 -1.22
H -1.56 1.98 -2.72
H -2.12 1.29 -1.18

Product (Å), 6.5 kcal/mol from the start
C -1.04 1.57 2.36
C -0.35 0.23 2.51
C 0.36 -0.20 1.25
O -0.61 -0.34 0.21
C -0.05 -0.74 -1.00
C -0.03 -2.18 -1.15
N 0.43 -2.82 -2.16
C 0.35 0.21 -1.88
C 0.23 1.67 -1.58
S 1.04 -0.11 -3.45
H -1.51 1.88 3.30
H -1.81 1.53 1.60
H -0.33 2.35 2.08
H 0.39 0.27 3.31
H -1.07 -0.54 2.78
H 1.11 0.54 0.95
H 0.88 -1.16 1.39
H -0.48 -2.70 -0.29
H 0.33 -3.82 -2.04
H 1.00 -1.46 -3.34
H 1.21 2.10 -1.40
H -0.21 2.19 -2.43
H -0.40 1.83 -0.71

Changing bonds at start, saddle and product (Å; atoms numbered as listed): N7–H20 1.01, 1.41, 1.88; S10–H20 2.18, 1.50, 1.35


CC[C@H]1C[C@]1(C)PO → C=C1CC1CC.OP

Start (Å)
C 1.01 -2.53 0.72
C -0.09 -1.67 0.12
C 0.12 -0.21 0.43
C 0.99 0.64 -0.45
C -0.50 0.89 -0.39
C -1.36 0.57 -1.59
P -1.14 2.33 0.51
O 0.13 2.67 1.51
H 0.87 -3.59 0.49
H 1.05 -2.42 1.81
H 1.99 -2.23 0.33
H -1.06 -1.99 0.51
H -0.12 -1.83 -0.96
H 0.21 0.01 1.49
H 1.36 0.19 -1.36
H 1.65 1.36 0.02
H -1.44 1.44 -2.25
H -2.37 0.28 -1.29
H -0.94 -0.24 -2.18
H -0.83 3.27 -0.51
H -0.19 2.76 2.41

Saddle point (Å), 62.2 kcal/mol above the start
C 1.34 -2.65 0.51
C 0.16 -1.83 0.01
C 0.27 -0.39 0.43
C 1.11 0.56 -0.39
C -0.39 0.67 -0.40
C -1.34 0.56 -1.45
P -1.24 2.18 0.31
O -0.77 3.36 1.40
H 1.26 -3.70 0.20
H 1.41 -2.63 1.60
H 2.28 -2.26 0.11
H -0.77 -2.25 0.39
H 0.10 -1.88 -1.08
H 0.29 -0.22 1.50
H 1.57 0.18 -1.29
H 1.68 1.32 0.13
H -1.17 1.07 -2.39
H -2.48 1.70 -0.33
H -2.11 -0.20 -1.41
H -0.93 3.02 -0.77
H -0.93 3.07 2.30

Product (Å), 37.5 kcal/mol from the start
C 1.44 -2.88 0.50
C 0.28 -2.19 -0.20
C 0.23 -0.71 0.08
C 1.14 0.23 -0.72
C -0.31 0.21 -0.91
C -1.36 0.65 -1.59
P -1.09 2.70 0.93
O -1.47 4.06 1.81
H 1.45 -3.95 0.29
H 1.36 -2.76 1.58
H 2.39 -2.46 0.18
H -0.67 -2.64 0.10
H 0.36 -2.34 -1.28
H 0.10 -0.43 1.12
H 1.76 -0.22 -1.49
H 1.58 1.07 -0.20
H -1.26 1.39 -2.37
H -2.41 2.31 0.61
H -2.35 0.27 -1.38
H -0.88 3.31 -0.32
H -0.95 4.07 2.62

Bond lengths, start to saddle to product (Å; atoms in order): C5–P7 1.82, 1.87, 3.20; C6–H18 1.09, 1.96, 2.94; P7–H18 2.99, 1.47, 1.41